Calculated reaction energies (electronic energies, gas phase; reactants and products apart; closed-shell steps only; ±0.5 kcal/mol)

{
  "reactant": "C=C(CO)CO.CCOC(=O)Br",
  "reactions_kcal_mol": [
    {
      "product": "C=C(CO)COC(O)(Br)OCC",
      "reaction_energy": -2,
      "type": "addition"
    },
    {
      "product": "CCOC(O)(Br)C/C(=C\\O)CO",
      "reaction_energy": -14,
      "type": "addition"
    },
    {
      "product": "CC(CO)(CO)C1(Br)OCCO1",
      "reaction_energy": -13
    }
  ]
}

* * *

{
  "reactant": "C#C[C@]1(C)C[C@@H](O)O1",
  "reactions_kcal_mol": [
    {
      "product": "C#CC(C)(O)CC=O",
      "reaction_energy": -10
    },
    {
      "product": "C=C=C(C)CC(=O)O",
      "reaction_energy": -36
    }
  ]
}

* * *

{
  "reactant": "CCC(S)=C=C(O)CO",
  "reactions_kcal_mol": [
    {
      "product": "CCC(=S)/C=C(/O)CO",
      "reaction_energy": -24,
      "type": "[1,3] hydrogen shift"
    },
    {
      "product": "CCC#CC(=O)CO.S",
      "reaction_energy": 8,
      "type": "loss of hydrogen sulfide"
    },
    {
      "product": "CC/C(S)=C\\C1(O)CO1",
      "reaction_energy": -4
    },
    {
      "product": "CC/C(S)=C\\C(=O)CO",
      "reaction_energy": -29,
      "type": "[1,3] hydrogen shift"
    },
    {
      "product": "C=O.CCC(S)C#CO",
      "reaction_energy": 33,
      "type": "loss of formaldehyde"
    },
    {
      "product": "CC.OCC(O)=C=C=S",
      "reaction_energy": 13,
      "type": "loss of ethane"
    }
  ]
}

* * *

{
  "reactant": "C=C/C(C)=C(/C)C(C)C=O",
  "reactions_kcal_mol": [
    {
      "product": "C=C=C(C)[C@]1(C)[C@@H](C)[C@@H]1O",
      "reaction_energy": 30
    },
    {
      "product": "C/C=C(/C)[C@]1(C)C(=O)[C@H]1C",
      "reaction_energy": 17
    },
    {
      "product": "C=C/C(C)=C(C)\\C(C)=C\\O",
      "reaction_energy": 6,
      "type": "[1,3] hydrogen shift"
    },
    {
      "product": "C=C/C(C)=C(/C)C=C.C=O",
      "reaction_energy": 29,
      "type": "loss of formaldehyde"
    }
  ]
}

* * *

{
  "reactant": "CC1(C2CCC2)OCCO1",
  "reactions_kcal_mol": [
    {
      "product": "C=C(OCCO)C1CCC1",
      "reaction_energy": 16
    },
    {
      "product": "CC(OCCO)=C1CCC1",
      "reaction_energy": 18
    },
    {
      "product": "CC(=O)C1CCC1.CC=O",
      "reaction_energy": 6,
      "type": "loss of acetaldehyde"
    },
    {
      "product": "C=COC(C)(O)C1CCC1",
      "reaction_energy": 6
    },
    {
      "product": "C.C1CC(=C2OCCO2)C1",
      "reaction_energy": 25,
      "type": "loss of methane"
    }
  ]
}

* * *

{
  "reactant": "CC/N=C1/NS1.NC(CBr)N=O",
  "reactions_kcal_mol": [
    {
      "product": "CCN=C=N.O=NC(CBr)[NH2+][S-]",
      "reaction_energy": 3
    }
  ]
}

* * *

{
  "reactant": "CC1OCN=C1O",
  "reactions_kcal_mol": [
    {
      "product": "CC1OCNC1=O",
      "reaction_energy": -8,
      "type": "[1,3] hydrogen shift"
    },
    {
      "product": "C=N[C@]1(O)O[C@@H]1C",
      "reaction_energy": 30,
      "type": "[1,3] shift of a group"
    },
    {
      "product": "C=NC(O)C(C)=O",
      "reaction_energy": 10
    },
    {
      "product": "C=C/C(O)=N\\CO",
      "reaction_energy": 14
    },
    {
      "product": "C=NC(C)(O)C=O",
      "reaction_energy": 13
    },
    {
      "product": "C.Oc1cocn1",
      "reaction_energy": 11,
      "type": "loss of methane"
    },
    {
      "product": "CCOCN=C=O",
      "reaction_energy": 2
    }
  ]
}

* * *

{
  "reactant": "C1=NNS1.SC1=NSS1",
  "reactions_kcal_mol": [
    {
      "product": "C1=NNS1.S=C1NSS1",
      "reaction_energy": -4,
      "type": "hydrogen shift, carried by another molecule"
    }
  ]
}

* * *

{
  "reactant": "CC(C)(C)C1(C)OCCO1",
  "reactions_kcal_mol": [
    {
      "product": "C=C(OCCO)C(C)(C)C",
      "reaction_energy": 15
    },
    {
      "product": "CC(=O)C(C)(C)C.CC=O",
      "reaction_energy": 6,
      "type": "loss of acetaldehyde"
    },
    {
      "product": "C1CO1.CC(=O)C(C)(C)C",
      "reaction_energy": 32
    },
    {
      "product": "C=C(C)C.CCOC(C)=O",
      "reaction_energy": 4
    }
  ]
}